Isomers, calculated energies in kcal/mol (gas phase, no zero-point energy; best shapes found; from a machine-learned potential, ±0.5 kcal/mol)

| isomer | energy |
|---|---|
| O=C1CCOCN1 | 0 |
| CC1OCN=C1O | 8 |
| CCOCN=C=O | 10 |
| C=NC(=O)OCC | 11 |